Isomers, calculated energies in kcal/mol (gas phase, no zero-point energy; best shapes found; ±0.6 kcal/mol)

CC1=NC(C)(F)CC1  0
C=CC(C)/N=C(/C)F  22
C=C(F)N1[C@@H](C)[C@H]1C  42

---

C=N/C=C(/F)CCCC  0
C=N/C=C(\F)CCCC  3
C/N=C\[C@]1(F)CC[C@@H]1C  6

---

N#CCCC(=[OH+])O[B-](F)(F)F  0
N=C1CCC(O[B-](F)(F)F)=[O+]1  4
N#CCCC(O)(F)OB(F)F  18

---

O=C=C1C=CN=CSC1  0
O=C=C1CC1/C=N\C=S  31
O=C=C1CC1/C=N/C=S  31
O=C=C1C[C@H]1[C@H]1N=CS1  32
O=C(C1=CC1)C1N=CS1  49
O=C1C2=C[C@H]2[C@H]2N[C@@H]1S2  51
[O+]#C[C@@]12C=N[C@@H]([S-])[C@@H]1C2  57

---

CC1=C(C=O)SCC(=O)C1=O  0
C=C(C(=O)C(C)=O)C(=S)C=O  14
CC(=O)C(=O)/C(C)=C1\SC1=O  17
CC(=O)C(=O)CC1=C(C=O)S1  45
C=C1[C-]2C3OC1(C(C)=O)O[S+]23  71

---

NC(F)Cc1cccs1  0
F[C@H]1C[C@]2(C=CCS2)N1  29
F[C@H]1C[C@]2(CC=CS2)N1  29
N[C@]1(F)C[C@]12C=CCS2  33
NC(F)C=C=C/C=C\S  50